Easiest reactions found, calculated (gas phase, no zero-point energy; products apart; closed-shell steps only; machine-learned potential)

reactant: C#CC(C)CC
product: C=C.C=C=CC
reaction energy: +110 ± 1 kJ/mol
barrier: 249 ± 1 kJ/mol

reactant: C#CC(C)CC
product: CCC1(C)C=C1
reaction energy: +85 ± 1 kJ/mol
barrier: 315 ± 1 kJ/mol

reactant: C#CC(C)CC
product: C=C1CC1CC
reaction energy: +24 ± 1 kJ/mol
barrier: 358 ± 8 kJ/mol

reactant: C#CC(C)CC
product: C#C.C=CCC
reaction energy: +122 ± 1 kJ/mol
barrier: 452 ± 1 kJ/mol